Lowest calculated barriers found (electronic energies, gas phase; relative to separate molecules; closed-shell steps only; ±3 kJ/mol)

reaction, reaction energy, barrier (kJ/mol)
C=NN(N)O.CNC(=O)F -> C=NN(N)OC(O)(F)NC | 9 | 170